Lowest calculated barriers found (gas phase, no zero-point energy; relative to separate molecules; machine-learned potential)

C=CC=C.FC(F)(F)c1ccc(CCl)cc1
1. C=C[C@@H]1C[C@]2(C(F)(F)F)C=C[C@@]1(CCl)C=C2; energy change 2 ± 5 kJ/mol   barrier 135 ± 5 kJ/mol
2. C=C[C@@H]1C[C@H]2C=C(C(F)(F)F)[C@@H]1C=C2CCl; energy change 0 ± 5 kJ/mol   barrier 138 ± 5 kJ/mol
3. C=C[C@@H]1C[C@]2(CCl)C=C[C@@]1(C(F)(F)F)C=C2; energy change 8 ± 5 kJ/mol   barrier 144 ± 5 kJ/mol


C=CC=C.CC(=O)OCCl
1. C/C=C\CC(Cl)OC(C)=O; energy change -107 ± 3 kJ/mol   barrier 222 ± 9 kJ/mol
2. C=C=CCC(C)(O)OCCl; energy change 54 ± 3 kJ/mol   barrier 223 ± 3 kJ/mol
3. C=CC(C)CC(=O)OCCl; energy change -79 ± 3 kJ/mol   barrier 232 ± 9 kJ/mol
4. C=CC(CCCl)OC(C)=O; energy change -101 ± 3 kJ/mol   barrier 264 ± 3 kJ/mol


C=CC=C.ClCc1ccccc1
1. ClCC1=CC=C[C@@H]2CC=CC[C@H]12; energy change -42 ± 4 kJ/mol   barrier 155 ± 4 kJ/mol
2. C=C[C@@H](C)[C@@H](Cl)c1ccccc1; energy change -93 ± 4 kJ/mol   barrier 191 ± 9 kJ/mol
3. C=C/C=C\C1C=CCC=C1CCl; energy change 36 ± 4 kJ/mol   barrier 261 ± 4 kJ/mol
4. C=CC(=C)C1C=CCC=C1CCl; energy change 38 ± 4 kJ/mol   barrier 283 ± 4 kJ/mol
5. C/C=C/Cc1ccc(CCl)cc1; energy change -100 ± 4 kJ/mol   barrier 312 ± 4 kJ/mol


C#CCCCl.C=CC=C
1. ClCCC1=CCC=CC1; energy change -246 ± 3 kJ/mol   barrier 105 ± 3 kJ/mol
2. C=C=CCC(=C)CCCl; energy change -96 ± 3 kJ/mol   barrier 185 ± 3 kJ/mol


C=CC=C.ClCCl
1. C/C=C\CC(Cl)Cl; energy change -104 ± 2 kJ/mol   barrier 208 ± 9 kJ/mol
2. C=CCCC(Cl)Cl; energy change -102 ± 2 kJ/mol   barrier 336 ± 2 kJ/mol


C=CC=C.FCCCl
1. C/C=C\CC(Cl)CF; energy change -99 ± 2 kJ/mol   barrier 218 ± 9 kJ/mol
2. C/C=C\CC(F)CCl; energy change -103 ± 2 kJ/mol   barrier 226 ± 9 kJ/mol


C=CC=C.CC#CCCl
1. C=CC(C)C(C)=C=CCl; energy change -93 ± 3 kJ/mol   barrier 143 ± 3 kJ/mol
2. C=C=CC/C(C)=C/CCl; energy change -97 ± 3 kJ/mol   barrier 184 ± 3 kJ/mol


C=CC=C.ClCC1CC1
1. C/C=C\CC(Cl)C1CC1; energy change -98 ± 3 kJ/mol   barrier 217 ± 9 kJ/mol
2. C/C=C\CC1(CCl)CC1; energy change -98 ± 3 kJ/mol   barrier 242 ± 3 kJ/mol
3. ClCC1CCC=CCC1; energy change -190 ± 3 kJ/mol   barrier 294 ± 9 kJ/mol
4. C=CCC[C@@H]1C[C@@H]1CCl; energy change -87 ± 3 kJ/mol   barrier 365 ± 3 kJ/mol
5. C=C[C@@H](C)[C@@H](Cl)C1CC1; energy change -95 ± 3 kJ/mol   barrier 365 ± 3 kJ/mol


C=C/C=C/OC.ClCCl
1. CO/C=C/C(C)C(Cl)Cl; energy change -104 ± 3 kJ/mol   barrier 222 ± 9 kJ/mol
2. COC/C=C\CC(Cl)Cl; energy change -72 ± 3 kJ/mol   barrier 249 ± 3 kJ/mol
3. C=CC(COC)C(Cl)Cl; energy change -80 ± 3 kJ/mol   barrier 257 ± 9 kJ/mol
4. C=CCC(OC)C(Cl)Cl; energy change -77 ± 3 kJ/mol   barrier 334 ± 3 kJ/mol
5. CO/C=C/CCC(Cl)Cl; energy change -97 ± 3 kJ/mol   barrier 340 ± 3 kJ/mol


C=C/C=C/OC.CC#CCCl
1. COC1C=CCC(C)=C1CCl; energy change -232 ± 3 kJ/mol   barrier 105 ± 3 kJ/mol
2. CO/C=C/C(C)C(C)=C=CCl; energy change -86 ± 3 kJ/mol   barrier 156 ± 3 kJ/mol
3. C=C=CC(OC)/C(C)=C/CCl; energy change -79 ± 3 kJ/mol   barrier 202 ± 3 kJ/mol


C=C/C=C/OC.N#CCCCl
1. COC1C=CCN=C1CCCl; energy change -73 ± 3 kJ/mol   barrier 135 ± 3 kJ/mol
2. C/C=C\[C@@H](OC)[C@@H](Cl)CC#N; energy change -82 ± 3 kJ/mol   barrier 215 ± 3 kJ/mol
3. COC/C=C\CC(Cl)CC#N; energy change -71 ± 3 kJ/mol   barrier 246 ± 9 kJ/mol


C=C/C=C/OC.OCCCl
1. C/C=C\C(OC)OCCCl; energy change -56 ± 3 kJ/mol   barrier 196 ± 3 kJ/mol
2. C=CCC(OC)OCCCl; energy change -60 ± 3 kJ/mol   barrier 215 ± 3 kJ/mol
3. C/C=C\[C@@H](OC)[C@@H](O)CCl; energy change -90 ± 3 kJ/mol   barrier 231 ± 9 kJ/mol
4. COC/C=C/COCCCl; energy change -21 ± 3 kJ/mol   barrier 322 ± 3 kJ/mol